Computed reactions and barriers (electronic energies, gas phase; products apart; from a machine-learned potential, ±0.7 kcal/mol)

reactant: C[C:1](=[NH:2])[O:3]C(SN)=[C:4]=C=O
product: C[C:1]#[N:2].NSC(=[O:3])[CH:4]=C=O
bonds: broken C1–O3, N2–H5; formed C4–H5
reaction energy: -24 kcal/mol
barrier: 15 kcal/mol